Computed reactant, transition state and product (gas phase, electronic energies; from a machine-learned potential, ±0.7 kcal/mol)

CNC#CSC(O)(S)CO → C[NH+]=C=C[S-].O=C(S)CO

Start (Å)
C -2.47 1.46 -2.73
N -1.05 1.12 -2.66
C -0.44 1.16 -1.48
C 0.03 1.15 -0.35
S 0.73 1.15 1.16
C 0.79 -0.68 1.44
O 1.27 -1.35 0.33
S -0.91 -1.17 1.88
C 1.76 -0.96 2.58
O 3.08 -0.61 2.26
H -2.84 1.23 -3.72
H -3.01 0.86 -2.00
H -2.65 2.52 -2.51
H -0.50 1.40 -3.45
H 0.78 -1.02 -0.44
H -0.63 -2.48 1.93
H 1.46 -0.39 3.46
H 1.67 -2.03 2.82
H 3.26 -0.98 1.39

Saddle point (Å), 23.7 kcal/mol above the start
C -1.99 1.70 -2.70
N -0.54 1.85 -2.55
C 0.14 1.37 -1.58
C 0.20 0.62 -0.52
S 0.17 0.93 1.13
C 0.43 -1.08 1.48
O 0.69 -1.64 0.35
S -1.21 -1.44 2.24
C 1.56 -1.16 2.51
O 2.80 -0.92 1.90
H -2.21 1.17 -3.62
H -2.35 1.13 -1.85
H -2.46 2.68 -2.72
H -0.06 2.38 -3.26
H 0.44 -0.56 -0.56
H -0.95 -2.75 2.41
H 1.41 -0.43 3.30
H 1.52 -2.17 2.94
H 2.74 -1.33 1.03

Product (Å), 9.1 kcal/mol from the start
C -1.84 1.85 -2.54
N -0.39 2.04 -2.64
C 0.51 1.53 -1.87
C 0.34 0.74 -0.75
S -0.03 1.38 0.74
C 0.44 -1.87 1.75
O 0.69 -2.10 0.59
S -1.15 -2.13 2.49
C 1.49 -1.34 2.71
O 2.74 -1.27 2.09
H -2.20 1.33 -3.42
H -2.04 1.27 -1.65
H -2.32 2.82 -2.46
H -0.08 2.65 -3.38
H 0.61 -0.31 -0.85
H -1.70 -2.54 1.34
H 1.15 -0.35 3.04
H 1.54 -2.00 3.57
H 2.58 -1.36 1.15

Changing bonds at start, saddle and product (Å; atoms numbered as listed): S5–C6 1.85, 2.06, 3.43; O7–H15 0.97, 1.44, 2.30; C4–H15 2.30, 1.20, 1.09